Lowest calculated barriers found (gas phase, no zero-point energy; products apart; closed-shell steps only; machine-learned potential, ±4 kJ/mol)

CC(=O)OC=C=COC(F)(F)F

| product | barrier (kJ/mol) | reaction energy (kJ/mol) | kind |
|---|---|---|---|
| C#CC(OC(C)=O)OC(F)(F)F | 165 | -9 | [3,3] sigmatropic shift |
| C=C=O.O=C/C=C\OC(F)(F)F | 220 | 42 | loss of ketene |
| C#CC(F)OC(C)=O.O=C(F)F | 243 | 27 |  |
| CC=O.O=CC#COC(F)(F)F | 321 | 169 | loss of acetaldehyde |
| C=C(O)OC=C=COC(F)(F)F | 329 | 111 | [1,3] hydrogen shift |
| CC(=O)O/C=C(/C=O)C(F)(F)F | 337 | -110 | [1,3] shift of a group |

NCC=C=Cc1ccc(F)cc1

| product | barrier (kJ/mol) | reaction energy (kJ/mol) | kind |
|---|---|---|---|
| C#CCc1ccc(F)cc1.C=N | 224 | 117 |  |

FCC=C=CC1CC1

| product | barrier (kJ/mol) | reaction energy (kJ/mol) | kind |
|---|---|---|---|
| C=CC#CC1CC1.F | 268 | 36 | loss of hydrogen fluoride |
| C#CC(CF)CC=C | 272 | -19 |  |
| CC/C=C/C#CCF | 311 | -33 |  |
| C#CCCF.C1=CC1 | 316 | 220 |  |